Lowest calculated barriers found (gas phase, no zero-point energy; products apart; closed-shell steps only)

From C[C@@]1(N=O)C[C@]12C[C@H]2N
* C/C(CC1=CC1N)=N\O, ΔE -24 ± 3 kJ/mol, barrier 229 ± 3 kJ/mol
* CC1=NOC/C(=C/N)C1, ΔE -192 ± 3 kJ/mol, barrier 237 ± 9 kJ/mol
* C[C@@]1(N=O)C[C@H]1/C=C/N, ΔE -78 ± 3 kJ/mol, barrier 291 ± 9 kJ/mol

* * *

From N/C=C1\O[C@@H]1[C@H](O)S
* [NH2+]=C/C([O-])=C/C(O)S, ΔE -88 ± 2 kJ/mol, barrier 109 ± 9 kJ/mol

* * *

From CCC/C(O)=N\N
* CCCC(=O)NN, ΔE -49 ± 2 kJ/mol, barrier 140 ± 2 kJ/mol
* CCC.NN=C=O, ΔE +65 ± 2 kJ/mol, barrier 371 ± 2 kJ/mol

* * *

From CC1(C)CC[Si]1(C)N
* CCC(C)(C)[Si](C)=N, ΔE +113 ± 2 kJ/mol, barrier 296 ± 2 kJ/mol
* CC(C)CC[Si](C)=N, ΔE +105 ± 2 kJ/mol, barrier 300 ± 2 kJ/mol
* C=[Si](N)C(C)(C)CC, ΔE +123 ± 2 kJ/mol, barrier 325 ± 2 kJ/mol
* C.CC1(C)CC[Si]1=N, ΔE +204 ± 2 kJ/mol, barrier 340 ± 2 kJ/mol

* * *

From CCC=C1CSCSC1
* C=C(CCC)CSC=S, ΔE +33 ± 3 kJ/mol, barrier 175 ± 3 kJ/mol
* C=C(/C=C/C)CSCS, ΔE +59 ± 3 kJ/mol, barrier 226 ± 3 kJ/mol
* C.C=CC1=CSCSC1, ΔE +58 ± 3 kJ/mol, barrier 328 ± 9 kJ/mol

* * *

From CC1(C)N=C([SiH3])CO1
* C=O.CC(C)=N[C][SiH3], ΔE +249 ± 2 kJ/mol, barrier 229 ± 2 kJ/mol
* [C-]#[N+]C(C)(C)OC[SiH3], ΔE +105 ± 2 kJ/mol, barrier 237 ± 2 kJ/mol
* CC(C)=NC([SiH3])C=O, ΔE +28 ± 2 kJ/mol, barrier 237 ± 2 kJ/mol
* CC(C)=N/C([SiH3])=C\O, ΔE +32 ± 2 kJ/mol, barrier 316 ± 2 kJ/mol